Loss of formaldehyde, calculated reaction energy (gas phase, no zero-point energy; products apart; closed-shell steps only)

(reaction energy; kcal/mol)
CC[C@@H]1C(=O)NC(=O)[C@@H]1OC>>C=O.CCC1C=C(O)NC1=O  31.9 ± 0.8
C=NC(C)(C=O)OC>>C=NC1(C)CO1.C=O  28.1 ± 0.6
CO[C@@H]1C(=O)NC(=O)[C@@H]1N>>C=O.NC1C=C(O)NC1=O  33.8 ± 0.7
COC=C=C1CCC(C)=N1>>C#CC1CCC(C)=N1.C=O  17.2 ± 0.7
CO[C@@H]1C(=O)NC(=O)[C@@H]1c1ccc(N)cc1>>C=O.Nc1ccc(C2C=C(O)NC2=O)cc1  30.7 ± 1.1
CN(CO)/N=C(\N)C(=O)F>>C/N=N/C(N)C(=O)F.C=O  29.7 ± 0.7
C[C@@]1(CO)P[C@H]1Br>>C=O.C[C@H]1P[C@H]1Br  21.1 ± 0.5
CO[C@@H]1C(=O)NC(=O)[C@@H]1CCO>>C=O.CO[C@@H]1C(=O)NC(=O)[C@@H]1C  19.4 ± 0.8
CCN(C=C=NN)CO>>C=O.CC/N=C/C=N\N  -4.7 ± 0.6
C=C=C(CO)C(=O)F>>C=O.CC#CC(=O)F  21.8 ± 0.6